Lowest calculated barriers found (electronic energies, gas phase; reactants and products apart; machine-learned potential)

Reactions of C[C@H]1CCC[C@@]1(C)C=O
- C=CCCC/C(C)=C\O: activation energy 2.39 ± 0.02 eV, reaction energy +1.12 ± 0.02 eV
- C=O.CC1=CCCC1C: activation energy 3.18 ± 0.02 eV, reaction energy +1.19 ± 0.02 eV  (loss of formaldehyde)
- C=C1CCCC1C.C=O: activation energy 3.43 ± 0.02 eV, reaction energy +1.34 ± 0.02 eV  (loss of formaldehyde)
- C.CC1CCCC1=C=O: activation energy 3.83 ± 0.02 eV, reaction energy +0.89 ± 0.02 eV  (loss of methane)
Reactions of CB1OC(S)CCS1
- C[B-]1(S)[O+]=CCCS1: activation energy 1.72 ± 0.03 eV, reaction energy +1.12 ± 0.02 eV
- CB(O)SCCC=S: activation energy 1.81 ± 0.02 eV, reaction energy +0.43 ± 0.02 eV
- CBOC(S)CC=S: activation energy 2.79 ± 0.02 eV, reaction energy +1.98 ± 0.02 eV
- CB(O)SC/C=C/S: activation energy 3.06 ± 0.03 eV, reaction energy +0.47 ± 0.02 eV
- CB1OC(CS)CS1: activation energy 3.90 ± 0.03 eV, reaction energy -0.08 ± 0.02 eV
- CB1O[C@H](S)[C@H](C)S1: activation energy 4.29 ± 0.03 eV, reaction energy -0.02 ± 0.02 eV
Reactions of C[C@H]1CCO[C@H](N)O[C@H]1F
- C[C@@H](CCOC=N)[C@@H](O)F: activation energy 1.97 ± 0.03 eV, reaction energy +0.13 ± 0.03 eV
- C=C[C@H](C)[C@H](F)O[C@@H](N)O: activation energy 3.22 ± 0.03 eV, reaction energy +0.33 ± 0.03 eV
- C[C@@H](CCOC=O)[C@@H](N)F: activation energy 3.22 ± 0.03 eV, reaction energy -0.44 ± 0.03 eV
- C/C(=C/F)CCOC(N)O: activation energy 3.47 ± 0.03 eV, reaction energy +0.66 ± 0.03 eV
- CC(CF)CCOC(N)=O: activation energy 4.07 ± 0.03 eV, reaction energy -0.83 ± 0.03 eV
Reactions of C/C=C\CCl.[SiH4]
- CCC([SiH3])CCl: activation energy 2.21 ± 0.02 eV, reaction energy -1.26 ± 0.02 eV  (addition)
- CC([SiH3])CCCl: activation energy 2.29 ± 0.02 eV, reaction energy -1.27 ± 0.02 eV  (addition)
Reactions of C[C@H]1C[C@@H]1[C@H](Cl)OC(=O)F
- CC1C/C1=C/Cl.O=C(O)F: activation energy 2.32 ± 0.03 eV, reaction energy +1.11 ± 0.03 eV
- CC(/C=C/Cl)COC(=O)F: activation energy 2.61 ± 0.03 eV, reaction energy -0.24 ± 0.03 eV
- CC1C/C1=C\OC(=O)F.Cl: activation energy 2.75 ± 0.03 eV, reaction energy +1.33 ± 0.03 eV  (loss of hydrogen chloride)
- CC(C)=CC(Cl)OC(=O)F: activation energy 3.04 ± 0.09 eV, reaction energy -0.33 ± 0.03 eV
- C=C(C)CC(Cl)OC(=O)F: activation energy 3.07 ± 0.03 eV, reaction energy -0.30 ± 0.03 eV
- C[C@H]1CC(=O)O[C@@H](Cl)[C@H]1F: activation energy 3.40 ± 0.03 eV, reaction energy -0.55 ± 0.03 eV
- CCC/C=C(\Cl)OC(=O)F: activation energy 3.49 ± 0.09 eV, reaction energy -0.07 ± 0.03 eV
- C[C@@]12C[C@@H]1[C@H](Cl)O[C@]2(O)F: activation energy 3.80 ± 0.03 eV, reaction energy +0.05 ± 0.03 eV
Reactions of CC(=O)O/C=C/CCl.Cl
- CC(O)(Cl)O/C=C/CCl: activation energy 1.21 ± 0.03 eV, reaction energy +0.22 ± 0.03 eV  (addition)
- CC(=O)Cl.O/C=C/CCl: activation energy 1.29 ± 0.03 eV, reaction energy +0.35 ± 0.03 eV
- CC(=O)OC(Cl)CCCl: activation energy 1.38 ± 0.03 eV, reaction energy -0.88 ± 0.03 eV  (addition)
- CC(=O)OCC(Cl)CCl: activation energy 1.97 ± 0.03 eV, reaction energy -0.79 ± 0.03 eV  (addition)